Computed reactions, easiest found (electronic energies, gas phase; products apart)

COC/C=C/N=[N+]=[N-]

| product | barrier (kcal/mol) | reaction energy (kcal/mol) | kind |
|---|---|---|---|
| COCC1C=N1.N#N | 33 ± 2 | -26 ± 1 | loss of nitrogen |